Isomers, calculated energies in kJ/mol (electronic energies, gas phase; best shapes found; ±2 kJ/mol)

| isomer | energy |
|---|---|
| CC1(CCO)CP1 | 0 |
| C=CC(C)(O)CP | 7 |
| CC(/C=C/O)CP | 8 |
| C/C(=C/CO)CP | 11 |
| C[C@H](CP)[C@H]1CO1 | 63 |

| isomer | energy |
|---|---|
| C/P=C(\C#N)CN | 0 |
| C/N=C(/C#N)PC | 30 |
| CPC1(C#N)CN1 | 63 |
| C=[NH+][C-](C#N)PC | 93 |
| CPC12CN1C2=N | 197 |

| isomer | energy |
|---|---|
| CCC1=CCC(SN)S1 | 0 |
| CC[C@H]1C=C[C@@H](SN)S1 | 4 |
| C/C=C1\CCC(SN)S1 | 4 |
| CC/C(S)=C/C=C/SN | 63 |
| CCC(=S)C/C=C/SN | 72 |
| C/C=C(\S)C/C=C/SN | 81 |
| CCC(=S)CCC=S=N | 147 |

| isomer | energy |
|---|---|
| C/C=C1/CCC(=O)C(=O)O1 | 0 |
| C=CC(=O)CCC(=O)C=O | 56 |
| C=C[C@]12CCC(=O)[C@@]1(O)O2 | 80 |
| CC1OC(=C=O)CCC1=O | 96 |